Isomers by computed energy, kcal/mol (gas phase, no zero-point energy; best shapes found; from a machine-learned potential, ±0.7 kcal/mol)

isomer,energy
C[C@H]1C=C(CS)C[C@@H]1C,0.0
C[C@H]1CC2(CS2)C[C@@H]1C,0.4
C[C@H]1C[C@@]2(CS)C[C@@H]1C2,12.0

isomer,energy
C=CS[C@H]1C[C@H](N)C(=O)O1,0.0
C=C1S[C@H](O)C[C@H](N)C1=O,5.2
CC(=S)C(=O)C(N)CC=O,9.7
C=C(S)C(=O)C(N)CC=O,13.3
CC(=S)C(=O)C(N)/C=C\O,19.2
C=C(S)C(=O)C(N)/C=C\O,22.7
C=C(C=O)SC(O)/C=C/N,23.4
C=C=C(O)C(N)CC(O)=S,29.9